Isomers, calculated energies in kJ/mol (gas phase, electronic energies; best shapes found)

CC1=C(O)CC(C)C(=O)O1 < CCC(=O)/C=C(/O)C(C)=O < CC(=O)/C(O)=C\C(C)C=O < CC1=C(O)OC(C)=C(O)C1 < CC(=O)C(O)CC(C)=C=O < CC(=C=O)OC(=O)C(C)C < C=C1O[C@]2(O)[C@H](C)C[C@]12O
0, 36 ± 2, 65 ± 2, 73 ± 2, 82 ± 2, 86 ± 2, 181 ± 2

N#C[C@H]1CS[C@@]1(Cl)/N=C\O < N#CC1=CSN(CO)C1Cl < N#CC(=C/S)/C(Cl)=N\CO < N#CC1CSOCN=C1Cl < N#CC(C=S)/C(Cl)=N\CO < N#CC(C[S-])/C(Cl)=N\C=[OH+]
0, 18 ± 3, 43 ± 3, 57 ± 3, 72 ± 3, 203 ± 9

[C-]#[N+]/C(C)=C(\C)F < C=C(F)C1=NCC1 < C/C(F)=C1/CC=N1 < C=CN=C=C(C)F < F[C@H]1C[C@@]12CC=N2 < CC(F)C1=CC=N1 < C[C@H](F)[C@]12CC1=N2
0, 41 ± 2, 46 ± 2, 87 ± 2, 104 ± 2, 186 ± 2, 223 ± 2

O=C(NO)C(F)=S < O/N=C(/O)C(F)=S < O=C1NOC1(F)S < [O-]/C(=N\O)C(F)=[SH+] < O=C(N[O-])C(F)=[SH+]
0, 40 ± 2, 61 ± 2, 133 ± 9, 144 ± 9

C=CCCCOC(C)=O < CC(=O)OCC1CCC1 < CC(=O)OC[C@H]1C[C@@H]1C < C=C[C@H]1CCO[C@]1(C)O < CC1(O)CC=CCCO1 < C=CCCCOC(=C)O
0, 15 ± 2, 17 ± 2, 28 ± 2, 29 ± 2, 109 ± 2

C=NOCOC(O)=C=C(C)C < CC(C)=C=C1OCNOCO1 < C=C(C)C#COCONCO
0, 1 ± 3, 72 ± 3

CC1C=CNC=C1O < CC1CC=[NH+]C=C1[O-] < C[C@H]1[C@@H]2C=NC[C@]12O < CC/C=C\NC=C=O
0, 34 ± 2, 51 ± 2, 103 ± 2

NC(=O)C1(Cl)CO1 < NC1(Cl)OCC1=O < N[C@]12OC[C@@]1(Cl)O2
0, 40 ± 2, 152 ± 2

CC1=CCC(F)CN1 < FC1CCCC=NC1 < F[C@H]1CN[C@@H]2C[C@@H]2C1
0, 31 ± 2, 76 ± 2

CCC(=O)C(C)(C)SC < CC/C(OC)=C(\C)SC < CC/C([O-])=C(\C)[S+](C)C
0, 116 ± 3, 159 ± 3